Loss of methanol, calculated (gas phase, electronic energies; products apart; closed-shell steps only)

barrier, reaction energy in kcal/mol
CO[C@@](C)(O)[C@@H](C)ON | CC(=O)C(C)ON.CO | 44.8 ± 0.6 | 11.5 ± 0.6
C=C(C)[C@@H](CF)[C@H](N)OC | C=C(C)C(C=N)CF.CO | 56.0 ± 0.7 | 15.7 ± 0.7
C=C(OC)C(F)CCl | C#CC(F)CCl.CO | 84.8 ± 0.6 | 38.1 ± 0.6
CO[C@@]1(Cl)C[C@]1(C)C(=O)SN | CC1(C(=O)SN)C=C1Cl.CO | 83.0 ± 0.8 | 41.4 ± 0.8
COC(=O)COC(=O)O | CO.O=C1COC(=O)O1 | 51.4 ± 0.4 | 19.2 ± 0.4
CCC(Cl)(CN)N(C)OC | C/C=C(/CN)N(C)Cl.CO | 74.3 ± 0.7 | 16.6 ± 0.7
CC/C(COC)=C(\C)NC | C=C(CC)/C(C)=N/C.CO | 34.5 ± 0.7 | 8.2 ± 0.7
COC1(N)[C@@H](C)CC[C@@H]1C | CO.C[C@H]1CC[C@H](C)C1=N | 57.7 ± 0.7 | 13.0 ± 0.7
B[C@H]1[C@](Br)(OC)[C@]1(C)OCC | BC1=C(Br)C1(C)OCC.CO | 64.7 ± 0.8 | 34.4 ± 0.8
CO[C@@]1(N)O[C@H]1C | CC1OC1=N.CO | 60.1 ± 0.5 | 23.2 ± 0.5